[3+2] cycloaddition, calculated (electronic energies, gas phase; relative to separate molecules)

barrier, reaction energy in kJ/mol
C#C/C=C\C(=O)OC.C=[O+][O-] → C#C/C=C\C1(OC)OCOO1: -9 ± 2, -160 ± 2
C/C=C/C(=O)OC.C=[O+][O-] → COC(=O)[C@@H]1OOC[C@H]1C: -5 ± 2, -252 ± 2
COC(=O)/C=C/NC(C)=O.O=[O+][O-] → COC(=O)[C@@H]1OOO[C@H]1NC(C)=O: 9 ± 4, -198 ± 4
COC(=O)/C=C\CC(C)=O.O=[O+][O-] → COC(=O)[C@@H]1OOO[C@@H]1CC(C)=O: 14 ± 2, -216 ± 2
COC(=O)/C=C/c1cccs1.O=[O+][O-] → COC(=O)/C=C/C1=C[C@@H]2OOO[C@@H]2S1: 29 ± 4, -158 ± 4
C#[N+][O-].COC(=O)/C=C/CN → COC(=O)[C@@H]1C=NO[C@H]1CN: 49 ± 3, -191 ± 3
C#[N+][O-].C=CC/C=C/C(=O)OC → C=CC[C@@H]1C=NO[C@H]1C(=O)OC: 50 ± 4, -172 ± 4
C#[N+][O-].COC(=O)/C=C/Cl → COC(=O)[C@@H]1C=NO[C@H]1Cl: 53 ± 3, -186 ± 3
C#[N+][O-].COC(=O)/C=C/c1ccc(C)cc1 → COC(=O)[C@@H]1ON=C[C@H]1c1ccc(C)cc1: 53 ± 5, -158 ± 5
COC(=O)/C=C/Br.[N-]=[N+]=N → COC(=O)[C@@H]1NN=N[C@H]1Br: 90 ± 3, -96 ± 3